Computed activation energies (electronic energies, gas phase; relative to separate molecules; closed-shell steps only; ±4 kJ/mol)

C=CC(=N)SF.OCC1CON1
* C=C[C@@](N)(OC[C@@H]1CON1)SF, activation energy 181 kJ/mol  (addition)
* C[C@@H](OC[C@H]1CON1)C(=N)SF, activation energy 244 kJ/mol  (addition)